Computed reactions, easiest found (gas phase, no zero-point energy; products apart; machine-learned potential, ±0.02 eV)

# CCC(O)(O)OCN

| product | reaction energy (eV) | barrier (eV) |
|---|---|---|
| C=O.CCC(=O)O.N | 0.65 | 1.07 |
| CCC(=O)O.NCO | 0.01 | 1.57 |
| CCC(=O)OCN.O | -0.14 | 1.62 |
| CC.NCOC(=O)O | -0.27 | 3.58 |